[R]CCCl with acetaldehyde enolate (loss of chloride): computed barriers against R (gas phase, no zero-point energy; relative to the pair in contact; products in contact; lowest routes found; from a machine-learned potential)

R = trimethylsilyl: C=C[O-].C[Si](C)(C)CCCl → C=CO.C=C[Si](C)(C)C.[Cl-]

R,barrier / eV,reaction energy / eV
ethynyl,0.48 ± 0.02,-1.00 ± 0.02
trimethylsilyl,0.65 ± 0.03,-0.50 ± 0.03
4-chlorophenyl,0.66 ± 0.04,-0.94 ± 0.04
methylthio,0.67 ± 0.02,-0.98 ± 0.02
cyclobutyl,0.69 ± 0.03,-0.58 ± 0.03
methoxymethyl,0.72 ± 0.03,-0.80 ± 0.03
H,0.81 ± 0.02,-0.81 ± 0.02
propargyl,0.84 ± 0.03,-0.37 ± 0.03
2-oxopropyl,0.97 ± 0.03,-0.50 ± 0.03